[3,3] sigmatropic shift, calculated (electronic energies, gas phase; closed-shell steps only; ±3 kJ/mol)

(reaction energy; kJ/mol)
C=CC(=C)ON=C | C=C=CCCN=O | 90
C#CCC(C)(NCl)C(=O)O | C=C=CO/C(O)=C(\C)NCl | 144
C=C=C(C)C(=C)NC(C)N=C | C=C=C(C)C(=N)CC/N=C/C | -44
C=CC(C=S)CN=C | C=C/C=C/SCN=C | -10
C=C(C)OCC#CN | C=C=C(N)CC(C)=O | -105
C=CC(C=S)CN=C | C=NCC/C=C/C=S | -32
C/C=C/P(C)C(Br)N=C=O | C/P=C/C(C)C(=O)/N=C\Br | 65
C=C1SCC=C(C)C1=C | C=CC1(C)CC(=S)C1=C | 84
C#C[C@@H](Cl)[C@H](Br)C=C | ClC=C=CC/C=C/Br | 0
C=COC1(C(=O)O)COCN1 | O=CCO/C(O)=C1\COCN1 | 90